Calculated reactions (electronic energies, gas phase; relative to separate molecules; ±2 kJ/mol)

C=P.O=CCC(=O)O
→ CPOC(=O)CC=O: Ea = 55 kJ/mol
→ CPO/C=C/C(=O)O: Ea = 84 kJ/mol
→ CPO/C=C\C(=O)O: Ea = 91 kJ/mol
→ CPO/C(O)=C\C=O: Ea = 101 kJ/mol
→ O=C(O)CC1CPO1: Ea = 139 kJ/mol
→ C=PC(O)CC(=O)O: Ea = 143 kJ/mol
→ O=CCC1(O)CPO1: Ea = 160 kJ/mol
C=P.N#CCC=O
→ CPO/C=C\C#N: Ea = 90 kJ/mol
→ CPN=C=CC=O: Ea = 97 kJ/mol
→ N#C/C=C\OCP: Ea = 133 kJ/mol
→ O=CC=C=NCP: Ea = 138 kJ/mol
→ C=C=NPCC=O: Ea = 152 kJ/mol
→ O=CCC12C[PH]1=N2: Ea = 195 kJ/mol
C=P.CC(=O)C(F)F
→ C=C(OPC)C(F)F: Ea = 100 kJ/mol
→ C=PC(C)(O)C(F)F: Ea = 138 kJ/mol
→ C=C(OCP)C(F)F: Ea = 143 kJ/mol
→ CC(OCP)=C(F)F: Ea = 171 kJ/mol
C=P.CC(=O)Oc1ccccc1
→ CC(=O)O[C@]12C=C[C@H](C=C1)PC2: Ea = 76 kJ/mol
→ CC(=O)OC1=C[C@@H]2C=C[C@H]1CP2: Ea = 77 kJ/mol
→ CC(=O)OC1=C[C@@H]2C=C[C@H]1PC2: Ea = 78 kJ/mol
→ C=C(OPC)Oc1ccccc1: Ea = 123 kJ/mol
→ C=POC(C)Oc1ccccc1: Ea = 183 kJ/mol
→ C=PC1C=CC=C(OC(C)=O)C1: Ea = 187 kJ/mol
→ C=PC1C=C(OC(C)=O)C=CC1: Ea = 188 kJ/mol
→ C=P[C@H]1C=C[C@H](OC(C)=O)C=C1: Ea = 192 kJ/mol
→ C=PC(C)(O)Oc1ccccc1: Ea = 206 kJ/mol
→ C=POc1ccccc1.CC=O: Ea = 220 kJ/mol
C=P.O=CCCF
→ CPO/C=C/CF: Ea = 103 kJ/mol
→ FCCC1CPO1: Ea = 141 kJ/mol
→ C=PC(O)CCF: Ea = 144 kJ/mol
→ FC/C=C/OCP: Ea = 148 kJ/mol
→ C=POCCCF: Ea = 164 kJ/mol
→ O=C(CP)CCF: Ea = 165 kJ/mol
C=P.COCCC=O
→ COC/C=C/OPC: Ea = 109 kJ/mol
→ COC/C=C\OCP: Ea = 145 kJ/mol
→ C=PC(O)CCOC: Ea = 153 kJ/mol
→ COCCC(=O)CP: Ea = 166 kJ/mol
→ COCC1CCPO1: Ea = 260 kJ/mol